Calculated reactions, lowest barriers found (electronic energies, gas phase; products apart; from a machine-learned potential, ±0.6 kcal/mol)

Start: CC(S)(Cl)C(=O)C(=O)Cl

| product | reaction energy (kcal/mol) | barrier (kcal/mol) | kind |
|---|---|---|---|
| CC(S)(Cl)C(=O)Cl.[C-]#[O+] | 0 | 31 | loss of carbon monoxide |
| C[C@]1(Cl)S[C@](O)(Cl)C1=O | 7 | 36 |  |
| CC(=S)C(=O)C(=O)Cl.Cl | 14 | 37 | loss of hydrogen chloride |
| C[C@]1(Cl)S[C@]1(O)C(=O)Cl | 4 | 39 |  |
| C[C@]1(Cl)S[C@@]1(O)C(=O)Cl | 6 | 42 |  |
| C=C(S)C(=O)C(=O)Cl.Cl | 14 | 47 | loss of hydrogen chloride |
| CC(=S)Cl.O=C=C(O)Cl | 49 | 59 |  |